Calculated relative energies of isomers, kcal/mol (electronic energies, gas phase; best shapes found)

C=C1C=CSC1=O < CC1=C[C]SC1=O < C=C1C[C]SC1=O < C=C1C=[C-][S+]=C1O < C#CSC(O)=C=C < C=C([C]O)C=C=S
0.0, 49.3 ± 2.1, 51.7 ± 0.5, 70.2 ± 0.5, 76.8 ± 0.5, 85.8 ± 0.5

---

N=S=N[C@]1(F)C[C@@H]1F < F[C@H]1C[C@@]1(F)/N=[NH+]\[S-] < F[C@H]1C[C@@]1(F)N1NS1
0.0, 12.6 ± 0.6, 29.8 ± 0.6

---

CC(=O)/C=C\CO < CC(=O)/C=C/CO < C[C@]12C[C@H](CO1)O2 < CC1=CC(CO)O1
0.0, 0.1 ± 0.3, 16.8 ± 0.3, 22.9 ± 0.3

---

C1CC1SC1CS1 < C=C(S)SC1CC1 < S=CCSC1CC1 < S/C=C/SC1CC1
0.0, 0.3 ± 0.5, 0.9 ± 0.5, 1.8 ± 0.5

---

C=CC1=C(O)C[SiH2]C1C < C=C/C(C(=C)O)=C(\C)[SiH3] < C=C/C(C(C)=[SiH2])=C(\C)O
0.0, 26.6 ± 0.6, 44.3 ± 0.6

---

N[C@H]1CO[C@H](O)N1 < O=CNNCCO < NNCCOC=O < O/C=N\NCCO < OC1NNCCO1 < C=CNNC(O)O
0.0, 13.6 ± 0.5, 18.7 ± 0.5, 23.8 ± 0.5, 24.5 ± 0.5, 28.3 ± 0.5